Computed activation energies (gas phase, no zero-point energy; relative to separate molecules; closed-shell steps only)

From CONC(=S)SS

| product | barrier (kcal/mol) | kind |
|---|---|---|
| CO/N=C(/S)SS | 35 ± 1 | [1,3] hydrogen shift |
| C=O.N=C(S)SS | 37 ± 1 | loss of formaldehyde |

---

From C=[N+](C)[O-].COC(=O)/C=C/CO

| product | barrier (kcal/mol) | kind |
|---|---|---|
| COC(=O)[C@H]1ON(C)C[C@@H]1CO | 10 ± 1 | [3+2] cycloaddition |
| CON(C)COC(=O)/C=C/CO | 65 ± 1 |  |
| C=NC.COC(=O)/C=C/C=O.O | 70 ± 2 | loss of water |

---

From C=CC(=O)OC.c1c[nH]cn1

| product | barrier (kcal/mol) | kind |
|---|---|---|
| COC(=O)[C@H]1C[C@@H]2N=C[C@H]1N2 | 21 ± 1 | [4+2] cycloaddition |
| COC(=O)[C@H]1C[C@H]2N=C[C@@H]1N2 | 24 ± 1 | [4+2] cycloaddition |
| CO/C(O)=C/Cc1c[nH]cn1 | 46 ± 1 | addition |
| COC(=O)CCC1C=NC=N1 | 47 ± 1 | addition |
| COC(=O)[C@H](C)[C@@H]1C=NC=N1 | 48 ± 1 | addition |
| C=CC(O)(OC)n1ccnc1 | 49 ± 1 | addition |
| COC(=O)/C=C/C1C=NCN1 | 59 ± 1 | addition |
| COC(=O)CCn1ccnc1 | 63 ± 1 | addition |
| COC(=O)C(C)n1ccnc1 | 71 ± 1 | addition |
| CO/C(O)=C\Cc1c[nH]cn1 | 82 ± 1 | addition |

---

From C=CC(=O)OC.CCO

| product | barrier (kcal/mol) | kind |
|---|---|---|
| C=CC(O)(OC)OCC | 40 ± 1 | addition |
| CCOC(C)C(=O)OC | 56 ± 1 | addition |

---

From COC(=O)/C=C/c1ccc(C(F)(F)F)cc1.F

| product | barrier (kcal/mol) | kind |
|---|---|---|
| COC(=O)CC(F)c1ccc(C(F)(F)F)cc1 | 49 ± 1 | addition |
| COC(=O)/C=C/C1=CC=C(C(F)(F)F)CC1F | 65 ± 1 | addition |

---

From N#C/C(F)=C(\F)C1CC1

| product | barrier (kcal/mol) | kind |
|---|---|---|
| C=C/C=C(/F)C(F)C#N | 58 ± 2 |  |
| C=CC/C(F)=C(\F)C#N | 59 ± 1 |  |
| N#CC(F)=C=CCCF | 77 ± 1 |  |
| F.N#CC(F)=C=C1CC1 | 88 ± 1 | loss of hydrogen fluoride |
| N=C=C(F)[C@@]1(F)[C@H]2C[C@H]21 | 89 ± 1 |  |
| FC1=C(F)C2CCN=C12 | 93 ± 2 |  |